Computed reactions, easiest found (gas phase, no zero-point energy; products apart; ±0.5 kcal/mol)

reaction, barrier, reaction energy (kcal/mol)
CC(O)(Br)B(O)S >> Br.CC(=O)B(O)S  30.9  11.9
CC(O)(Br)B(O)S >> Br.C=C(O)B(O)S  31.0  19.0
CC(O)(Br)B(O)S >> CC1(Br)OB1O.S  51.0  32.1
CC(O)(Br)B(O)S >> C=C(Br)B(O)S.O  75.4  15.6